Isomers, calculated energies in kcal/mol (gas phase, no zero-point energy; best shapes found)

FC/C=C/CCC=S < FC/C=C\CCC=S < C=CSC(C=C)CF
0.0, 1.6 ± 0.6, 3.2 ± 0.6

S=CCC/C=C\Oc1ccccc1 < S=CCC/C=C/Oc1ccccc1 < C=CSC(C=C)Oc1ccccc1 < C=CS/C=C/CC1C=CC=CC1=O
0.0, 0.8 ± 0.9, 5.5 ± 0.9, 12.8 ± 0.9

CC1COC(C)(C)N1 < CC(C)=NC(C)CO < C=C(C)NC(C)CO
0.0, 8.8 ± 0.6, 11.1 ± 0.6

C=Cc1ocnc1C < C=C=C1OC=NC1C < C=C=C1O[C]NC1C
0.0, 32.9 ± 0.6, 60.0 ± 0.6

[N-]=[N+]=NC(=O)[C@@H]1CCC[C@@H]([N+](=O)[O-])C1 < [N-]=[N+]=NC(=O)C1CCC/C(=[N+](/[O-])O)C1 < [N-]=[N+]=N/C([O-])=C1/CCCC([N+](=O)O)C1
0.0, 12.5 ± 1.0, 47.0 ± 2.3

C=CC(S/C=C/C(F)F)S(C)(=O)=O < C=CC1=S(C)(=O)OC(C(F)F)CS1 < C=CC(S/C=C/C(F)F)=S(C)(=O)O
0.0, 30.4 ± 0.9, 33.6 ± 0.9

C[SiH2]C/C(C)=C/CC=N < C=C(C[SiH2]C)C(C)C=N ≈ C[SiH2]C/C(C)=C\CC=N < C=C(C[SiH2]C)[C@@H]1C[C@@H]1N
0.0, 0.6 ± 0.6, 0.6 ± 0.6, 12.5 ± 0.6

CC1=CCP(C)C1(C)O < CP1CC[C@@]2(C)O[C@@]12C < C/C=C/CP(C)C(C)=O < CC1=CC=[PH](C)C1(C)O
0.0, 6.7 ± 0.6, 8.7 ± 0.6, 35.7 ± 0.6

O=C(O)CC1=CCC(O)CS1 < O=C(O)C/C=C/CC(O)C=S < C=CC(CC(=O)O)S/C=C/O < C[C@@H]1OC(O)=C[C@H]1S/C=C/O
0.0, 21.6 ± 0.8, 25.0 ± 0.8, 35.5 ± 0.8

CC1[SiH2]CN2CN=C12 < CC1=C2NCN2C[SiH2]1 < C=[N+]1C[SiH2]C(C)=C1[NH-] < C/[SiH]=C(/C)C1=NCN1 < C=[NH+]C1=C(C)[SiH2]C[N-]1 < CC1=C2[N-]C[NH+]2C[SiH2]1
0.0, 3.8 ± 0.6, 10.5 ± 0.6, 14.8 ± 0.6, 27.2 ± 2.1, 32.4 ± 0.6